Easiest reactions found, calculated (gas phase, electronic energies; products apart; machine-learned potential)

**C[C@@]1(CO)CC[C@H](S)S1**
→ CC(S)(CO)CCC=S: barrier 174 ± 3 kJ/mol   energy change 85 ± 3 kJ/mol
→ CC1(CO)CC=CS1.S: barrier 250 ± 3 kJ/mol   energy change 80 ± 3 kJ/mol
→ C=C(CO)CCC(S)S: barrier 271 ± 3 kJ/mol   energy change 100 ± 3 kJ/mol
→ C[C@@]1(O)CC[C@H](S)SC1: barrier 302 ± 3 kJ/mol   energy change -20 ± 3 kJ/mol
→ CC(S)(CO)C/C=C\S: barrier 309 ± 9 kJ/mol   energy change 78 ± 3 kJ/mol
→ C/C(=C\CC(S)S)CO: barrier 338 ± 9 kJ/mol   energy change 91 ± 3 kJ/mol
→ CCC(C)(CO)SC=S: barrier 346 ± 3 kJ/mol   energy change 67 ± 3 kJ/mol
→ C=O.C[C@H]1CC[C@H](S)S1: barrier 395 ± 3 kJ/mol   energy change 95 ± 3 kJ/mol
**[S-]c1c[nH+]oc1**
→ N=CC(=S)C=O: barrier 63 ± 9 kJ/mol   energy change -161 ± 2 kJ/mol